Easiest reactions found, calculated (gas phase, no zero-point energy; reactants and products apart; from a machine-learned potential)

C/C=C(/N)P

| product | reaction energy (kcal/mol) | barrier (kcal/mol) |
|---|---|---|
| C/C=C(/[NH3+])[PH-] | 38.6 ± 0.3 | 49.3 ± 0.4 |
| C=CC(N)=P.[H][H] | 28.8 ± 0.4 | 55.7 ± 0.4 |
| CCC(N)=P | -6.5 ± 0.3 | 61.1 ± 0.3 |
| CCC(=N)P | -1.8 ± 0.3 | 63.3 ± 0.4 |
| C/C=C(/[NH-])[PH3+] | 54.3 ± 0.3 | 68.1 ± 0.4 |
| C/[C-]=C(/[NH3+])P | 66.0 ± 0.3 | 70.4 ± 0.4 |
| CC=C=N.P | 29.4 ± 0.3 | 77.6 ± 0.4 |
| C=CC(=N)P.[H][H] | 33.4 ± 0.4 | 90.0 ± 0.4 |

---

CCc1cnno1.O=C=NC1=CN1

| product | reaction energy (kcal/mol) | barrier (kcal/mol) |
|---|---|---|
| CC[C@@]1([C@@H]2N=C2N=C=O)CN=NO1 | -41.4 ± 0.9 | 14.1 ± 0.9 |
| CCC1=CN(C2[NH+]=C2N=C=O)[N-]O1 | 9.4 ± 1.0 | 22.2 ± 0.9 |
| C/C=C1\ON=N[C@@H]1[C@@]1(N=C=O)CN1 | -47.6 ± 0.9 | 24.0 ± 0.9 |
| CCC1=CNN(C2(N=C=O)C=N2)O1 | -12.6 ± 0.9 | 26.8 ± 0.9 |